Computed reactions, easiest found (gas phase, electronic energies; reactants and products apart; closed-shell steps only; from a machine-learned potential)

Br.O=CCC1CCC1
* OC(Br)CC1CCC1, ΔE = -13.2 ± 0.6 kcal/mol, barrier 14.6 ± 0.6 kcal/mol
* CC1CCC1.O=CBr, ΔE = 0.5 ± 0.6 kcal/mol, barrier 55.2 ± 0.6 kcal/mol
* BrCC1CCC1.[CH]O, ΔE = 66.6 ± 0.6 kcal/mol, barrier 97.0 ± 0.6 kcal/mol

FC/C=C/Cc1ccccc1
* FC[C@@H]1C[C@@H]1c1ccccc1, ΔE = 4.9 ± 0.8 kcal/mol, barrier 68.1 ± 0.8 kcal/mol
* FC[C@@H]1[C@H]2C=C[C@@]3(C=C2)C[C@@H]13, ΔE = 64.2 ± 0.8 kcal/mol, barrier 72.8 ± 0.8 kcal/mol

C=[N+](C)[O-].CC(=O)C=O
* CN1COC(C)(C=O)O1, ΔE = -18.5 ± 0.7 kcal/mol, barrier 4.1 ± 0.6 kcal/mol
* CC(=O)C1OCN(C)O1, ΔE = -20.3 ± 0.7 kcal/mol, barrier 4.4 ± 0.6 kcal/mol
* C=[N+]([O-])CC(O)C(C)=O, ΔE = -22.8 ± 0.6 kcal/mol, barrier 17.3 ± 0.7 kcal/mol
* C=[N+]([O-])CC(C)(O)C=O, ΔE = -20.1 ± 0.6 kcal/mol, barrier 22.0 ± 0.7 kcal/mol
* C=NOC(OC)C(C)=O, ΔE = -13.0 ± 0.6 kcal/mol, barrier 58.8 ± 0.6 kcal/mol

C/C=C/Oc1ccccc1
* C#CC.O=C1C=CC=CC1, ΔE = 45.4 ± 0.4 kcal/mol, barrier 73.2 ± 0.4 kcal/mol
* C#CC.Oc1ccccc1, ΔE = 26.6 ± 0.4 kcal/mol, barrier 84.5 ± 0.4 kcal/mol

O=CCCO
* C=CO.C=O, ΔE = 29.2 ± 0.2 kcal/mol, barrier 41.0 ± 0.2 kcal/mol
* OC1CCO1, ΔE = 13.6 ± 0.2 kcal/mol, barrier 54.6 ± 0.2 kcal/mol
* O/C=C\CO, ΔE = 7.5 ± 0.2 kcal/mol, barrier 55.9 ± 0.2 kcal/mol
* C=CC=O.O, ΔE = 11.8 ± 0.2 kcal/mol, barrier 63.4 ± 0.2 kcal/mol
* C=C.O=CO, ΔE = 6.5 ± 0.2 kcal/mol, barrier 66.4 ± 0.2 kcal/mol
* O/C=C/CO, ΔE = 9.8 ± 0.2 kcal/mol, barrier 71.3 ± 0.2 kcal/mol
* O=C1CCO1.[H][H], ΔE = 20.6 ± 0.2 kcal/mol, barrier 84.3 ± 0.2 kcal/mol
* C=O.CC=O, ΔE = 19.9 ± 0.2 kcal/mol, barrier 94.9 ± 0.3 kcal/mol
* O=CCC=O.[H][H], ΔE = 28.9 ± 0.2 kcal/mol, barrier 94.9 ± 0.2 kcal/mol
* CC(O)C=O, ΔE = -2.1 ± 0.2 kcal/mol, barrier 102.8 ± 0.2 kcal/mol

C=[N+](C)[O-].O=CCO
* CN1COC(CO)O1, ΔE = -19.0 ± 0.6 kcal/mol, barrier 6.0 ± 0.6 kcal/mol
* CN(O)COCC=O, ΔE = -10.0 ± 0.6 kcal/mol, barrier 22.6 ± 0.6 kcal/mol
* CN(O)CO/C=C\O, ΔE = -6.2 ± 0.6 kcal/mol, barrier 34.8 ± 0.6 kcal/mol
* C=NOC(CO)OC, ΔE = -13.9 ± 0.6 kcal/mol, barrier 58.6 ± 0.6 kcal/mol
* C=NO.COCC=O, ΔE = 1.8 ± 0.6 kcal/mol, barrier 69.9 ± 0.6 kcal/mol